Loss of carbon monoxide, calculated barrier and reaction energy (gas phase, no zero-point energy; products apart; closed-shell steps only; ±3 kJ/mol)

(barrier, reaction energy; kJ/mol)
CC(=O)Oc1ccc(C=O)[nH]1>>CC(=O)Oc1ccc[nH]1.[C-]#[O+]  414  36
CC1(N)CCOCC1=O>>COCCC(C)=N.[C-]#[O+]  358  75
CCCOC(=O)[SiH3]>>CCCO[SiH3].[C-]#[O+]  132  -50
O=Cc1ccc[nH]1>>[C-]#[O+].c1cc[nH]c1  410  37
C[C@]1(F)CCC(=O)[C@H]1O>>CCC(C)(F)C=O.[C-]#[O+]  338  59